Calculated reactions, lowest barriers found (electronic energies, gas phase; reactants and products apart; from a machine-learned potential, ±0.03 eV)

product, barrier, reaction energy (eV)

C=C1B(O)C1Cl.N=CCN(O)Br
C=CC(Cl)B=O.N=CCN(O)Br	0.81	-1.69


CO/C(C)=C/OC(F)NN
CO/C(C)=C/O/C=N\N.F	1.72	0.31
COC(C)C=O.N/N=C/F	2.07	0.46
COC(C)C=O.N/N=C\F	2.10	0.26
CO/C(C)=C/O/C=N/N.F	2.13	0.41
CO/C(C)=C/O.N/N=C/F	2.84	0.77
CC(=O)[C@H](C)O[C@H](F)NN	3.20	-1.11
C=C=COC(F)NN.CO	3.70	1.51
CO[C@H](C)[C@@H]1NN[C@H](F)O1	3.85	-0.74


C[C@H](N)[C@](C)(O)F
CC(=O)C(C)N.F	1.93	0.60
C=C(O)C(C)N.F	2.52	0.99
C/C(N)=C(/C)O.F	2.61	1.07
C=CC(C)(O)F.N	3.26	0.97
C=C(F)C(C)N.O	3.42	1.22
C.CC(N)C(=O)F	3.84	0.41
CC(=O)F.CCN	3.99	0.53